Calculated barriers (electronic energies, gas phase; closed-shell steps only; from a machine-learned potential)

Start: C=C(F)O/C=N\C1(C)CO1

| product | barrier (kcal/mol) |
|---|---|
| CC1(/N=C\CC(=O)F)CO1 | 50.1 ± 0.7 |
| C=C1N=COC(C)(F)CO1 | 67.7 ± 0.8 |

* * *

Start: C=CC1(CC)CC1(C)C

| product | barrier (kcal/mol) |
|---|---|
| C=C(C)C/C(=C\C)CC | 37.5 ± 0.4 |
| C=C/C(=C\C)CC(C)C | 59.1 ± 2.0 |
| C=C/C(=C\C)C(C)(C)C | 69.0 ± 2.1 |
| CC1(C)CC12CCCC2 | 104.7 ± 0.5 |

* * *

Start: COP(C)NO

| product | barrier (kcal/mol) |
|---|---|
| COP(C)(=N)O | 44.4 ± 2.0 |
| C/P=N/O.CO | 53.2 ± 0.4 |
| C.CO/P=[NH+]\[O-] | 59.9 ± 0.4 |
| C=PNO.CO | 66.3 ± 0.4 |

* * *

Start: CC#C[C@](C)(CC)C[C@@H](C)Cl

| product | barrier (kcal/mol) |
|---|---|
| C=C.CC=C=C(C)CC(C)Cl | 61.9 ± 0.8 |
| C#CC.CC/C(C)=C/C(C)Cl | 99.5 ± 0.8 |